Lowest calculated barriers found (gas phase, no zero-point energy; reactants and products apart; closed-shell steps only; ±3 kJ/mol)

B.COCOCCc1ccccc1
  BC1(CCOCOC)C=CC=CC1   barrier 69 kJ/mol, energy change 16 kJ/mol  (addition)


B.COCOCN(C)C
  B.C=O.COCN(C)C   barrier 287 kJ/mol, energy change 71 kJ/mol  (loss of formaldehyde)


B.CCCOCOC
  B.C=O.CCCOC   barrier 272 kJ/mol, energy change 67 kJ/mol  (loss of formaldehyde)
  B.C.CCCOC=O   barrier 300 kJ/mol, energy change -73 kJ/mol  (loss of methane)


COCOCCC(=O)O.FB(F)F
  COCOCCC(=O)F.OB(F)F   barrier 113 kJ/mol, energy change 63 kJ/mol


COCOCOC(F)(F)F.FB(F)F
  COCOCOB(F)F.FC(F)(F)F   barrier 315 kJ/mol, energy change 30 kJ/mol


CCOCOC.FB(F)F
  COCOCCB(F)F.F   barrier 261 kJ/mol, energy change 140 kJ/mol
  CCOCOCB(F)F.F   barrier 283 kJ/mol, energy change 145 kJ/mol